Calculated relative energies of isomers, kcal/mol (gas phase, electronic energies; best shapes found; ±0.6 kcal/mol)

| isomer | energy |
|---|---|
| CC1CC(=S)N(CO)C1 | 0.0 |
| CN1COCCCC1=S | 16.0 |
| CN(CO)C1=CCCS1 | 21.9 |
| C=CCC(=S)N(C)CO | 25.6 |
| C=C/C=C(\S)N(C)CO | 39.6 |

---

| isomer | energy |
|---|---|
| N/C=C\C1=C(Cl)C1=O | 0.0 |
| NC1=CC/1=C(\Cl)C=O | 7.5 |
| NC1C=C1C(Cl)=C=O | 29.7 |
| [O-]C1=C(Cl)C2=CC2[NH2+]1 | 45.8 |